Isomers by computed energy, kcal/mol (electronic energies, gas phase; best shapes found; ±0.7 kcal/mol)

isomer,energy
C/C=C\C(=O)N(CC=O)OC,0.0
CON(CC=O)C(=O)C1CC1,4.6
CON(CC=O)C1=CCCO1,13.9

---

isomer,energy
CN[C@](N)(CF)C[C@@H](C)F,0.0
CN[C@](N)(CF)[C@@H](C)CF,5.8
CN[C@]([NH3+])([CH-]F)[C@@H](C)CF,75.8

---

isomer,energy
CC/C(O)=C\C(=N)N,0.0
C/C=C(/O)C=C(N)N,4.5
C=C/C(O)=C\C(N)N,17.1

---

isomer,energy
CCC(Cl)(N=N)OPF,0.0
CCC1(Cl)[N-][NH+]=[PH](F)O1,37.9
CCC1(Cl)OPNN1F,44.0
C/C=C(\Cl)N(F)NPO,54.5

---

isomer,energy
C=C(/C=C\c1cccc(C=O)c1)CC,0.0
O=Cc1cccc(/C=C\C2CCC2)c1,6.3
O=CC1=C/C2=C/C=C/CCCC2C=C1,30.8

---

isomer,energy
Nc1cccc(/C=C\C(F)(F)F)c1,0.0
N=C1C=CC=C(/C=C\C(F)(F)F)C1,26.4
N=C1C=C(/C=C\C(F)(F)F)C=CC1,27.7
NC1=CC2=C[C@H](C(F)(F)F)[C@@H]2C=C1,36.4
NC1=CC=C/C(=C/C=C(F)F)C1F,37.6